Lowest calculated barriers found (gas phase, no zero-point energy; products apart; closed-shell steps only)

Start: CC(=O)C/C=C/S(C)=O

| product | barrier (kcal/mol) | reaction energy (kcal/mol) |
|---|---|---|
| [CH2-][S+](O)/C=C/CC(C)=O | 51 ± 1 | +31 ± 1 |
| [CH2-]/C=C/[S+](C)OC(C)=O | 64 ± 1 | +10 ± 1 |
| CS(=O)CC1CC(=O)C1 | 69 ± 2 | +3 ± 1 |
| C=C=O.C=CCS(C)=O | 70 ± 1 | +28 ± 1 |
| CC1C=CC(S(C)=O)O1 | 70 ± 2 | +2 ± 1 |

Start: CN(C)/C=C\S(C)(=O)=O

| product | barrier (kcal/mol) | reaction energy (kcal/mol) |
|---|---|---|
| CN1C=CS(C)(=O)(O)C1 | 64 ± 1 | +45 ± 1 |

Start: COO/C=C\C#N

| product | barrier (kcal/mol) | reaction energy (kcal/mol) |
|---|---|---|
| COC(C#N)C=O | 19 ± 2 | -55 ± 1 |
| C=O.N#CCC=O | 20 ± 2 | -50 ± 1 |

Start: C=C/C=C\N[N+](=O)[O-]

| product | barrier (kcal/mol) | reaction energy (kcal/mol) |
|---|---|---|
| C1=CC2CON(N1)O2 | 39 ± 1 | +6 ± 1 |
| C=CC(C=N)ON=O | 39 ± 2 | -7 ± 1 |
| C=CC=C=N.O=NO | 62 ± 1 | +8 ± 1 |

Start: COC/C=C/c1ccc(OC)cc1

| product | barrier (kcal/mol) | reaction energy (kcal/mol) |
|---|---|---|
| C=CCc1ccc(OC)cc1.C=O | 50 ± 1 | +13 ± 1 |

Start: [N-]=[N+]=C/C=C/C(N)=O

| product | barrier (kcal/mol) | reaction energy (kcal/mol) |
|---|---|---|
| NC(=O)C1C=CN=N1 | 23 ± 1 | -9 ± 1 |
| N#N.NC(=O)C1C=C1 | 36 ± 1 | -9 ± 1 |
| [N-]=[N+]=C/C=C/C(=N)O | 47 ± 1 | +11 ± 1 |